Calculated reactions, lowest barriers found (electronic energies, gas phase; relative to the pair in contact; products in contact; ±0.8 kcal/mol)

Reactant: COC(=O)OCC1CCC1.[F-]
Product: CF.O=C([O-])OCC1CCC1
Barrier: 10.5 kcal/mol
Reaction energy: -18.9 kcal/mol

Reactant: COC(=O)OCC1CCC1.[F-]
Product: COC(=O)[O-].FCC1CCC1
Barrier: 12.2 kcal/mol
Reaction energy: -21.1 kcal/mol

Reactant: COC(=O)OCC1CCC1.[F-]
Product: [CH2-]CC(CF)COC(=O)OC
Barrier: 50.1 kcal/mol
Reaction energy: 37.8 kcal/mol

Reactant: COC(=O)OCC1CCC1.[F-]
Product: C=CCCCF.COC(=O)[O-]
Barrier: 67.6 kcal/mol
Reaction energy: -24.4 kcal/mol

Reactant: COC(=O)OCC1CCC1.[F-]
Product: FC1CCC1.[CH2-]OC(=O)OC
Barrier: 101.0 kcal/mol
Reaction energy: 52.1 kcal/mol

---

Reactant: COC(=O)OCC(C)=O.[F-]
Product: COC(=O)O/C=C(/C)[O-].F
Barrier: 3.5 kcal/mol
Reaction energy: 2.1 kcal/mol

Reactant: COC(=O)OCC(C)=O.[F-]
Product: C=C([O-])COC(=O)OC.F
Barrier: 4.8 kcal/mol
Reaction energy: 2.4 kcal/mol

Reactant: COC(=O)OCC(C)=O.[F-]
Product: CC(=O)COC(=O)[O-].CF
Barrier: 20.2 kcal/mol
Reaction energy: -11.5 kcal/mol

---

Reactant: COC(=O)COC(=O)OC.[F-]
Product: COC(=O)OCC([O-])(F)OC
Barrier: 2.3 kcal/mol
Reaction energy: -4.4 kcal/mol

Reactant: COC(=O)COC(=O)OC.[F-]
Product: COC(=O)OCF.CO[C-]=O
Barrier: 53.2 kcal/mol
Reaction energy: 31.7 kcal/mol

---

Reactant: COC(=O)OCC1CC1.[F-]
Product: CF.O=C([O-])OCC1CC1
Barrier: 9.3 kcal/mol
Reaction energy: -20.6 kcal/mol

Reactant: COC(=O)OCC1CC1.[F-]
Product: [CH2-]C(CF)COC(=O)OC
Barrier: 39.3 kcal/mol
Reaction energy: 29.1 kcal/mol

Reactant: COC(=O)OCC1CC1.[F-]
Product: [CH2-]CC(F)COC(=O)OC
Barrier: 43.6 kcal/mol
Reaction energy: 29.4 kcal/mol

Reactant: COC(=O)OCC1CC1.[F-]
Product: COC(=O)[O-].FCC1CC1
Barrier: 48.5 kcal/mol
Reaction energy: -21.4 kcal/mol

Reactant: COC(=O)OCC1CC1.[F-]
Product: F.[CH2-]/C=C\COC(=O)OC
Barrier: 62.6 kcal/mol
Reaction energy: -1.2 kcal/mol